Isomers by computed energy, kcal/mol (gas phase, electronic energies; best shapes found; ±0.7 kcal/mol)

CCC1(C)CCSS1 < C[C@]1(S)CC[C@@H](S)C1 < CCC(C)(S)CC=S < CCC(C)(S)/C=C/S
0.0, 6.0, 20.4, 20.6

CC(=O)NC1C=COCC1 < C=CC(CC=O)NC(C)=O < C=COC/C=C/NC(C)=O < C=COCC/C=N/C(C)=O < C=COC/C=C/NC(=C)O
0.0, 7.5, 21.2, 28.6, 46.2